Isomers, calculated energies in eV (electronic energies, gas phase; best shapes found; ±0.02 eV)

| isomer | energy |
|---|---|
| CC(C)(C)CC(CO)C(N)=O | 0.00 |
| CC(C)(C)CC(CO)C(=N)O | 0.61 |
| CC(C)(C)C[C@H]1[C@@H](O)[C@]1(N)O | 1.53 |

| isomer | energy |
|---|---|
| N=COC(C=O)CO | 0.00 |
| OCC1CON=CO1 | 1.27 |
| C1ON[C@H]2OC[C@@H]1O2 | 1.35 |
| O=CNOC/C=C\O | 1.36 |
| O/C=C\CO/N=C\O | 1.36 |
| O/C=N\O/C=C/CO | 1.53 |
| O=CNO/C=C/CO | 1.57 |
| C=C(CO)O/C=N\O | 1.75 |

| isomer | energy |
|---|---|
| C=C1C(F)=C(C)[C@]1(C)[C@H](C)O | 0.00 |
| C=C=C(F)/C(C)=C(/C)C(C)O | 0.67 |
| CC1=C(F)[C@@]2(C)C[C@@]12[C@H](C)O | 0.75 |

| isomer | energy |
|---|---|
| C[C@H]1CC(=N)[C@H](CO)C1 | 0.00 |
| CC(C)CC(C#N)CO | 0.11 |
| CC(C)CC1COC1=N | 0.66 |

| isomer | energy |
|---|---|
| CC1=NC=C=CN1C | 0.00 |
| C#C/C=N\C(C)=N/C | 0.14 |
| C=C=C/N=C(/C)N=C | 0.16 |
| C#C/C=N/C(C)=N/C | 0.19 |
| C#CC1N=C(C)N1C | 0.54 |
| C#CC1NC(=C)N1C | 0.91 |
| C=C1C2N(C)C(=C)N12 | 1.39 |
| C#CC1[N-]C(=C)[NH+]1C | 2.40 |

| isomer | energy |
|---|---|
| C/C=C1\CC(CC#N)CO1 | 0.00 |
| CC#CCC(CO)CC#N | 0.98 |
| CC1=C=CC(CO)CC1=N | 2.05 |